Computed activation energies (electronic energies, gas phase; relative to separate molecules; ±0.7 kcal/mol)

Reactant: O/C=C\NS.PCCCl
Product: OC/C=[NH+]/[S-].PCCCl
Barrier: 39.0 kcal/mol